Calculated relative energies of isomers, kcal/mol (gas phase, no zero-point energy; best shapes found; from a machine-learned potential)

| isomer | energy |
|---|---|
| COCN1C=CCC1 | 0.0 |
| C=N/C=C\CCOC | 11.5 ± 0.6 |
| COC[N+]1=CCC[CH-]1 | 31.5 ± 0.6 |

| isomer | energy |
|---|---|
| CCS[C@@H]1C(=N)[C@@H](Cl)[C@@H]1C | 0.0 |
| C=CC(SCC)C(=N)CCl | 3.7 ± 0.7 |
| CCS[C@@H]1/C(=C/Cl)N[C@H]1C | 8.6 ± 0.7 |

| isomer | energy |
|---|---|
| CC(C)N1C(=O)CC(=O)NC1=O | 0.0 |
| CC(C)N1C(=O)CC(O)=NC1=O | 14.1 ± 0.8 |
| CC(C)N1C(=O)CC(=O)N=C1O | 19.2 ± 0.8 |
| CC(C)N(C(=N)O)C(=O)C=C=O | 50.2 ± 0.8 |

| isomer | energy |
|---|---|
| O=C1CC(=O)N(CCO)C(=O)N1 | 0.0 |
| O=C1CC2(O)OCCN2C(=O)N1 | 6.5 ± 0.8 |
| O=C1CC(=O)NC(=O)OCCN1 | 17.5 ± 0.8 |
| O=C=NC(=O)CC(=O)NCCO | 25.8 ± 0.8 |
| O=C=CC(=O)N/C(O)=N/CCO | 53.1 ± 0.8 |

| isomer | energy |
|---|---|
| C[C@@H]1SC[C@@H](O)C1(C)C | 0.0 |
| CCSCC(C)(C)C=O | 12.3 ± 0.6 |
| C=C(C)C(O)CSCC | 20.7 ± 0.6 |
| CCSCC1OC1(C)C | 29.1 ± 0.6 |

| isomer | energy |
|---|---|
| C=C1COC=C1S | 0.0 |
| C=C(C=C=S)CO | 13.6 ± 0.5 |
| CC(C#CS)C=O | 18.5 ± 0.5 |
| C=C1CO/C1=C/S | 22.4 ± 0.5 |
| C=C(C#CS)CO | 27.7 ± 0.5 |
| CC1(C#CS)CO1 | 38.9 ± 0.5 |

| isomer | energy |
|---|---|
| CSN1C(=O)CC(=O)NC1=O | 0.0 |
| CSn1c(O)cc(=O)[nH]c1=O | 5.7 ± 0.8 |
| CSn1c(=O)cc(O)[nH]c1=O | 9.4 ± 0.8 |
| CSN1C(=O)CC(O)=NC1=O | 13.8 ± 0.8 |
| CSN1C(=O)CC(=O)N=C1O | 18.1 ± 0.8 |

| isomer | energy |
|---|---|
| CNC1(C)CCN=CO1 | 0.0 |
| CN/C(C)=C\CNC=O | 0.9 ± 0.6 |
| C/N=C(/C)CC/N=C\O | 13.9 ± 0.6 |
| C=C(CC/N=C\O)NC | 14.6 ± 0.6 |

| isomer | energy |
|---|---|
| C=C1[C@@H](C)N[C@](C)(O)[C@H]1C | 0.0 |
| C=C1[C@@H](C)NC[C@@H](O)[C@H]1C | 6.0 ± 0.7 |
| C=C(O)[C@@H](C)C(=C)[C@@H](C)N | 13.7 ± 0.7 |
| C=C(/C(C)=C(\C)O)C(C)N | 15.3 ± 0.7 |

| isomer | energy |
|---|---|
| C=C1CC(C)(CC)C=C1C | 0.0 |
| C=C(/C=C(/C)C(=C)C)CC | 22.0 ± 0.4 |
| CC/C(C)=C1/CC(C)=C1C | 22.2 ± 0.4 |
| C=C(C)C(C)=C=C(C)CC | 27.2 ± 0.4 |
| C=C(CC)C1=C(C)C1(C)C | 44.4 ± 0.4 |